Computed reactions, easiest found (gas phase, no zero-point energy; reactants and products apart; from a machine-learned potential)

reaction, barrier, reaction energy (kcal/mol)
C#COCN=O>>C=NOC=C=O  27.9 ± 0.4  -36.3 ± 0.4
C#COCN=O>>O=C=CN1CO1  55.9 ± 0.5  -29.5 ± 0.4
C#COCN=O>>C=C1OC=NO1  61.4 ± 2.1  -63.3 ± 0.4
C#COCN=O>>C#CO/C=N/O  61.9 ± 0.4  -16.0 ± 0.4
O=C(Cl)C1=NS1>>O=C1S/C1=N/Cl  27.6 ± 0.4  10.6 ± 0.4
O=C(Cl)C1=NS1>>N#CSCl.[C-]#[O+]  28.1 ± 0.4  -24.4 ± 0.4
O=C(Cl)C1=NS1>>O=C(Cl)C#[N+][S-]  33.7 ± 0.4  -10.6 ± 0.4
O=C(Cl)C1=NS1>>O=C(Cl)N=C=S  39.1 ± 2.1  -46.3 ± 0.4
O=C(Cl)C1=NS1>>O=C=C1SN1Cl  62.9 ± 2.0  44.0 ± 0.4
O[C@@]12C=C[C@@H]1C2.SC1=C(OCl)C1>>O[C@]12C[C@H]1C[C@@H]2[C@@]1(OCl)CC1=S  13.7 ± 0.8  -57.6 ± 0.8
O[C@@]12C=C[C@@H]1C2.SC1=C(OCl)C1>>O[C@]12C[C@H]1C[C@H]2[C@]1(OCl)CC1=S  20.7 ± 0.8  -60.0 ± 0.8
CC/C=C/NO.NCC(F)SF>>CC[C@@H](/C=[NH+]\[O-])S[C@@H](F)CN.F  21.9 ± 0.8  -25.2 ± 0.8